Isomers by computed energy, kcal/mol (gas phase, electronic energies; best shapes found; ±0.6 kcal/mol)

CC(=[NH2+])/C([S-])=C/S  0.0
CC1(N)S/C1=C/S  10.7
C[C@@]1(N)C(=S)[C@@H]1S  26.6

C=C(N)C(=O)/C(Cl)=C\CF  0.0
C=C(N)/C(O)=C(Cl)/C=C/F  6.3
CC(=[NH2+])/C([O-])=C(Cl)\C=C\F  14.8
N=C1CC1(O)/C(Cl)=C\CF  34.0

CC1=CC(C)NCN1  0.0
C=C1CC(C)NCN1  1.8
C=NC(C)CC(C)=N  9.6
C=C(C)NC/N=C/C  14.3
C=NC(C)/C=C(\C)N  14.8

C[C@@H]1O[C@@H](N)N2SC[C@@H]1[C@H]2C  0.0
C=C[C@@H]1CSN([C@H](N)O)[C@@H]1C  8.4
C=C[C@H]1CSN[C@H](N)O[C@H]1C  12.6
C=C[C@H](C)O[C@@H](N)/[N+]([S-])=C\C  32.9